Loss of acetaldehyde, calculated (gas phase, no zero-point energy; products apart; closed-shell steps only; from a machine-learned potential)

(reaction energy; kcal/mol)
- C#CC(C)(CCC)OCC → C=C=C(C)CCC.CC=O: 2.8 ± 0.4
- CCOCOCc1ccco1 → CC=O.COCc1ccco1: 12.0 ± 0.4
- C/N=C(\C[SiH2]C)C(C)O → C/N=C\C[SiH2]C.CC=O: 21.1 ± 0.6
- COCOCOC(C)=O → CC=O.COCOC=O: 15.1 ± 0.4
- CC(=O)N/C=C\C(C=O)P(C)C → CC=O.CP(C)/C(C=O)=C\C=N: 36.8 ± 0.8
- CCOCOC → CC=O.COC: 11.7 ± 0.2
- CC[C@@H](C)[C@H](Br)[C@H](C)O → CC=O.CCC(C)CBr: 15.9 ± 0.6
- C#CC(N)(/C=C\O)OCC → C=C=C(N)/C=C\O.CC=O: -5.4 ± 0.7
- CC(=O)O/C=C\CC=O → CC=O.O=C/C=C/C=O: 27.0 ± 0.4
- CCOCOCN(C)C → CC=O.COCN(C)C: 11.3 ± 0.6
- C=N/C=C(\C)OC(C)O → C=NCC(C)=O.CC=O: 6.8 ± 0.6
- COCOCCO → CC=O.COCO: 3.5 ± 0.3